Isomers by computed energy, kcal/mol (electronic energies, gas phase; best shapes found; ±0.7 kcal/mol)

COP(=O)(OC)C(C)CCCN  0.0
COP(O)(OC)=C(C)CCCN  39.6
COP1(O)(OC)C(C)CC1CN  46.7
COP1(O)(OC)CC1CCCN  60.1

---

C[C@@H](O)C[C@@H](N=O)C(N)=O  0.0
CC(CCC(N)=O)ON=O  3.2
CC(CCC(=N)O)ON=O  17.2
CC(C/C=C(/N)O)ON=O  25.7

---

CC1=NOC(C)C(C)(C)C1  0.0
C=CC(C)(C)C/C(C)=N/O  13.6
C=CC(C)(C)CC(C)N=O  31.4

---

N=C1C(=S)[C@@]2(CN)C[C@@H]1O[SiH2]2  0.0
N=C1CCC(CN)([SiH]=O)C1=S  15.0
NCC12CC=C(NO[SiH2]1)C2=S  66.2
NC[C@@]12C[C@H]3C(=NO[SiH2]1)[C@]32S  90.1

---

CC(CCCN)P(C)(C)=O  0.0
C=P(C)(O)C(C)CCCN  36.6
CC1CCC(N)P1(C)(C)O  38.1
CC(CCCN)=P(C)(C)O  40.7
CC1CC(CN)O[PH]1(C)C  42.7

---

C=C1CCNC1Cl  0.0
C/C(=C\Cl)CC=N  8.9
C=NC(Cl)C(=C)C  15.0
Cl[C@@]12CCN[C@@H]1C2  15.3
C[C@@]12CCN1[C@@H]2Cl  31.6